Computed reactions and their energies (gas phase, no zero-point energy; relative to separate molecules; products apart, ions in contact; closed-shell steps only; from a machine-learned potential, ±0.5 kcal/mol)

reactant: CC(=S)CF
product: C/C(S)=C\F
reaction energy: 3 kcal/mol

reactant: CC(=S)CF
product: C=C(S)CF
reaction energy: 4 kcal/mol

reactant: CC(=S)CF
product: CC1(F)CS1
reaction energy: -2 kcal/mol

reactant: CC(=S)CF
product: C=C(C)SF
reaction energy: 13 kcal/mol

reactant: CC(=S)CF
product: C=C1CS1.F
reaction energy: 21 kcal/mol

reactant: CC/C(O)=N\O.N#CC(O)CF
product: CC[C@](O)(N=O)C(=N)[C@H](O)CF
reaction energy: 7 kcal/mol

reactant: CC/C(O)=N\O.N#CC(O)CF
product: CC[C@](O)(N=O)/N=C/[C@H](O)CF
reaction energy: 8 kcal/mol

reactant: CC/C(O)=N\O.N#CC(O)CF
product: CC/C(O)=N\OC(=N)C(O)CF
reaction energy: -16 kcal/mol

reactant: CC/C(O)=N\O.N#CC(O)CF
product: CC/C(=N\O)OC(C#N)CF.O
reaction energy: -1 kcal/mol

reactant: CC/C(O)=N\O.N#CC(O)CF
product: C[C@H](C(=N)[C@@H](O)CF)/C(O)=N\O
reaction energy: -12 kcal/mol

reactant: O=S([O-])CCl
product: O=S1CO1.[Cl-]
reaction energy: 13 kcal/mol

reactant: O=S([O-])CCl
product: [O-]/S(O)=C\Cl
reaction energy: 36 kcal/mol

reactant: O=S([O-])CCl
product: [O-]/S(O)=C/Cl
reaction energy: 34 kcal/mol